[R]C1CO1 with methoxide: calculated barriers for 11 substituents R (gas phase, electronic energies; relative to the pair in contact; lowest routes found)

R = benzyl: C[O-].c1ccc(CC2CO2)cc1 → COC(C[O-])Cc1ccccc1

barrier, reaction energy (kJ/mol)
- H  31 ± 1  -105 ± 1
- isopropenyl  41 ± 1  -92 ± 1
- benzyl  46 ± 2  -90 ± 2
- methoxymethyl  49 ± 1  -84 ± 1
- isopropyl  49 ± 1  -88 ± 1
- oxiranyl  51 ± 1  -88 ± 1
- ethyl  51 ± 1  -85 ± 1
- aminomethyl  56 ± 2  -84 ± 2
- allyl  56 ± 1  -91 ± 1
- cyclopropyl  56 ± 1  -83 ± 1
- methoxy  59 ± 1  -90 ± 1